Retro-[4+2] cycloaddition, calculated (gas phase, electronic energies; products apart; closed-shell steps only)

(reaction energy; kcal/mol)
C=C(N)C1=C(S)OCOC1=C>>C=C=C(C(=C)N)C(=O)S.C=O  29.0 ± 0.8
C[C@]1(N=O)OC2=C[C@H]2O1>>CC(=O)N=O.O=C1C=C1  -22.6 ± 2.1
CCN[C@H]1N[C@@H]2C=CN12>>C1=CN=C1.CCNC=N  29.3 ± 0.7
OC1=NC(=S)N=C(O)C1>>C=C(O)N=C=S.N#CO  44.9 ± 0.6
CC1(O)CC=C=NO1>>C=CC#N.CC(=O)O  -78.7 ± 0.6
CC1OCCC=C1CS>>C=C/C(=C/C)CS.C=O  31.1 ± 0.6